Computed activation energies (electronic energies, gas phase; closed-shell steps only)

reaction, barrier (kJ/mol)
O=C(/C=C/CO)C1CCC1>>CC/C=C/C(=O)/C=C/CO  301 ± 9
O=C(/C=C/CO)C1CCC1>>OC/C=C/C(O)=C1CCC1  302 ± 2
O=C(/C=C/CO)C1CCC1>>C=C=CC(=O)C1CCC1.O  324 ± 2
CC(=O)C(O)/C=C/C(=O)C1CC1>>CC(=O)[C@H]1O[C@@H]1/C=C(\O)C1CC1  228 ± 2
CC(=O)C(O)/C=C/C(=O)C1CC1>>C/C(O)=C(O)/C=C/C(=O)C1CC1  298 ± 2
CC(=O)C(O)/C=C/C(=O)C1CC1>>CC(=O)C(C=O)CC(=O)C1CC1  315 ± 2
CC(=O)C(O)/C=C/C(=O)C1CC1>>CC=O.O=C/C=C/C(=O)C1CC1  422 ± 2
O=C(Cl)/C=C/C(O)Cc1ccccc1>>Cc1ccccc1.O=C/C=C/C(=O)Cl  380 ± 4